Calculated barriers for different R in [R]CC(=O)N=C (loss of hydrogen cyanide) (gas phase, electronic energies; products apart; closed-shell steps only; lowest routes found; ±0.7 kcal/mol)

R = 4-chlorophenyl: C=NC(=O)Cc1ccc(Cl)cc1 → C#N.O=CCc1ccc(Cl)cc1

| R | barrier (kcal/mol) | reaction energy (kcal/mol) |
|---|---|---|
| dimethylamino | 76.5 | +12.4 |
| cyclobutyl | 76.9 | +12.8 |
| 4-methylphenyl | 77.4 | +13.6 |
| 4-chlorophenyl | 77.5 | +13.7 |
| 2-thienyl | 77.5 | +13.5 |
| 4-pyridyl | 77.9 | +13.7 |
| 2-furyl | 78.1 | +13.5 |
| 2-oxopropyl | 78.9 | +14.3 |
| methoxycarbonyl | 79.0 | +13.8 |
| difluoromethyl | 80.2 | +13.8 |